Easiest computed reactions found for C#CC, by partner (electronic energies, gas phase; relative to separate molecules; closed-shell steps only; ±0.4 kcal/mol)

1,3-butadiene: CC1=CCC=CC1, barrier 25.9 kcal/mol, ΔE -58.2 kcal/mol
1-methoxybutadiene: COC1C=CCC(C)=C1, barrier 26.9 kcal/mol, ΔE -54.1 kcal/mol
2-methoxybutadiene: COC1=CCC(C)=CC1, barrier 28.7 kcal/mol, ΔE -58.6 kcal/mol
hydroxylamine: C=C(C)ON, barrier 48.5 kcal/mol, ΔE -32.6 kcal/mol